Calculated start, saddle point and product (electronic energies, gas phase; ±2 kJ/mol)

CS[C@@](O)(CC=O)[C@@H](O)F → CSC(O)(C=O)CC=O.F (loss of hydrogen fluoride)

Start (Å)
C -2.526 0.122 0.748
S -0.853 0.015 1.402
C 0.141 0.282 -0.131
O -0.480 1.162 -1.025
C 1.446 0.954 0.267
C 2.339 0.209 1.216
O 2.169 -0.928 1.585
C 0.372 -1.072 -0.805
O -0.803 -1.413 -1.455
F 1.380 -0.949 -1.749
H -2.734 -0.692 0.060
H -2.694 1.084 0.273
H -3.179 0.035 1.614
H -1.093 0.647 -1.559
H 1.210 1.925 0.703
H 2.025 1.151 -0.640
H 3.216 0.783 1.561
H 0.696 -1.822 -0.090
H -0.729 -2.312 -1.778

Saddle point (Å), 171 kJ/mol above the start
C -2.541 0.125 0.854
S -0.860 0.025 1.491
C 0.089 0.294 -0.095
O -0.578 1.108 -0.990
C 1.441 0.914 0.188
C 2.330 0.208 1.170
O 2.093 -0.864 1.673
C 0.104 -1.126 -0.543
O -0.835 -1.512 -1.360
F 1.225 -1.203 -2.034
H -2.736 -0.671 0.138
H -2.725 1.098 0.410
H -3.184 -0.010 1.720
H -1.136 0.527 -1.527
H 1.282 1.937 0.531
H 1.980 0.975 -0.762
H 3.262 0.745 1.409
H 0.665 -1.836 0.053
H 0.027 -1.553 -2.128

Product (Å), 2 kJ/mol from the start
C -2.479 0.015 0.617
S -0.898 0.118 1.471
C 0.177 0.581 0.036
O -0.416 1.515 -0.803
C 1.471 1.180 0.560
C 2.307 0.348 1.493
O 2.172 -0.838 1.673
C 0.288 -0.754 -0.655
O -0.329 -0.943 -1.690
F -0.201 -3.416 -2.630
H -2.446 -0.717 -0.187
H -2.771 0.988 0.235
H -3.196 -0.316 1.366
H -0.795 1.016 -1.541
H 1.228 2.126 1.047
H 2.103 1.438 -0.296
H 3.108 0.905 2.008
H 0.861 -1.536 -0.153
H -0.280 -2.529 -2.351

Bond lengths, start to saddle to product (Å; atoms in order): C8–F10 1.39, 1.87, 3.35; O9–H19 0.96, 1.15, 1.72; F10–H19 2.51, 1.25, 0.93


COC([O-])(/C=C/O)OO → CO.O=C(/C=C/O)O[O-] (loss of methanol)

Start (Å)
C -0.929 0.344 0.987
C -1.990 0.146 0.215
O -3.294 0.468 0.562
C 0.493 -0.078 0.685
O 1.017 -0.913 1.473
O 0.479 -0.453 -0.768
C 1.664 -1.131 -1.117
H -1.042 0.790 1.970
H -1.935 -0.295 -0.766
H -3.255 0.850 1.442
H 2.526 -0.458 -1.106
H 1.523 -1.525 -2.125
H 1.856 -1.944 -0.416
O 1.341 1.159 0.695
O 0.883 2.077 -0.358
H 0.669 1.405 -1.029

Saddle point (Å), 20 kJ/mol above the start
C -0.931 0.357 1.105
C -1.928 -0.030 0.320
O -3.252 0.302 0.518
C 0.495 -0.082 0.971
O 0.910 -1.129 1.439
O 0.446 -0.193 -1.049
C 1.584 -0.896 -1.409
H -1.122 1.003 1.960
H -1.766 -0.623 -0.564
H -3.291 0.844 1.309
H 2.439 -0.239 -1.644
H 1.403 -1.519 -2.299
H 1.911 -1.566 -0.599
O 1.410 0.976 0.980
O 0.966 1.968 0.008
H 0.732 1.270 -0.703

Product (Å), -63 kJ/mol from the start
C -1.033 -0.327 1.094
C -2.054 -1.157 1.294
O -3.371 -0.834 1.119
C 0.345 -0.817 1.301
O 0.608 -1.978 1.588
O 0.635 1.330 -1.678
C 1.847 0.795 -2.134
H -1.153 0.698 0.777
H -1.918 -2.179 1.615
H -3.398 0.076 0.810
H 2.629 1.560 -2.233
H 1.692 0.351 -3.120
H 2.227 0.018 -1.464
O 1.326 0.057 1.156
O 0.898 1.435 0.893
H 0.724 1.416 -0.677

Bond lengths, start to saddle to product (Å; atoms in order): C4–O6 1.50, 2.02, 3.68; O15–H16 0.97, 1.02, 1.58; O6–H16 1.89, 1.53, 1.01